Easiest reactions found, calculated (gas phase, electronic energies; reactants and products apart; closed-shell steps only)

product, barrier, reaction energy (kJ/mol)

C=C[C@@H](N/C=C/[C@H]1CO1)[C@@H]1CO1
C=C[C@@H](NC/C=C\C=O)[C@@H]1CO1	179 ± 4	-75 ± 4
C=C[C@@H](N/C=C/CC=O)[C@@H]1CO1	179 ± 9	-94 ± 4
C=C[C@H](CC=O)N/C=C/[C@H]1CO1	257 ± 9	-93 ± 4
C=C[C@@H](/N=C/C[C@H]1CO1)[C@@H]1CO1	263 ± 4	-22 ± 4  ([1,3] hydrogen shift)
C=C[C@@H](N/C=C/[C@H]1CO1)C(C)=O	268 ± 9	-126 ± 4

* * *

C1=C2NCC2C1.N=C=C=NO
N=C=C=NO[C@@H]1C[C@H]2CN[C@H]21	169 ± 3	-190 ± 3  (addition)

* * *

C=C=C/C(C)=N/CC
C=C=C=C(C)NCC	237 ± 2	43 ± 2  ([1,3] hydrogen shift)
C/C=N/C1(C)C=C1C	269 ± 2	68 ± 2
C=C.C=C=CC(C)=N	287 ± 2	88 ± 2  (loss of ethylene)
C=C/C=C(C)\N=C\C	290 ± 9	-64 ± 2  ([1,5] hydrogen shift)
C=C/C=C(/C)N1CC1	313 ± 3	22 ± 2

* * *

N=C(C=O)NC(N)=O
N#CC=O.N=C(N)O	164 ± 2	151 ± 2
N=C(O)NC(=N)C=O	201 ± 2	62 ± 2  ([1,3] hydrogen shift)
NC(=O)/N=C1\NC1O	205 ± 2	167 ± 2
N=C(C=O)/N=C(\N)O	211 ± 2	41 ± 2  ([1,3] hydrogen shift)
N=C1N=C(N)OC1O	218 ± 2	38 ± 2
N=C(C=O)/N=C(/[NH3+])[O-]	220 ± 2	149 ± 2  ([1,3] hydrogen shift)
N[C]NC(N)=O.[C-]#[O+]	244 ± 3	146 ± 2  (loss of carbon monoxide)
N=C(N)C=O.N=C=O	244 ± 2	88 ± 2  (loss of isocyanic acid)

* * *

CC(F)(Cl)C(=O)C(=O)Br
CC(F)(Cl)C(=O)Br.[C-]#[O+]	108 ± 3	-13 ± 3  (loss of carbon monoxide)
C=C(F)C(=O)C(=O)Br.Cl	238 ± 3	75 ± 3  (loss of hydrogen chloride)
C=C(Cl)C(=O)C(=O)Br.F	270 ± 3	58 ± 3  (loss of hydrogen fluoride)
Br.O=C1CC(F)(Cl)C1=O	291 ± 3	121 ± 3  (loss of hydrogen bromide)
C=C(F)Cl.O=C=C(O)Br	314 ± 3	248 ± 3
O=C(Br)C(=O)C(F)CCl	359 ± 3	14 ± 3

* * *

C=CNC(C=C)c1ccco1
N=CCC/C=C/c1ccco1	157 ± 3	-47 ± 3  ([3,3] sigmatropic shift)
C=C/C(=[NH+]\[CH-]C)c1ccco1	190 ± 3	58 ± 3  ([1,4] hydrogen shift)
C/C=C\c1ccco1.C=C=N	265 ± 3	72 ± 3
C=C/C(=[NH+]/[CH-]C)c1ccco1	298 ± 4	65 ± 4  ([1,4] hydrogen shift)
C=C/C=N/C=C.c1ccoc1	319 ± 9	68 ± 3
C=C[C@@H]1N(C=C)[C@@]12C=CCO2	323 ± 3	120 ± 3
C=C/C=N\C=C.c1ccoc1	368 ± 3	85 ± 3